Easiest reactions found, calculated (gas phase, electronic energies; products apart; closed-shell steps only; from a machine-learned potential)

{"reactant": "C=C(C)/C=N\\COC", "reactions_ev": [{"product": "C=N/C=C(/C)COC", "barrier": 1.94, "reaction_energy": -0.06, "error": 0.02, "type": "[1,5] shift of a group"}]}

{"reactant": "BC[C@@H]1C[C@@H](Br)ON=C1Cl", "reactions_ev": [{"product": "ClC12[BH-]3CC1CC(Br)O[NH+]32", "barrier": 2.23, "reaction_energy": 0.12, "error": 0.03}, {"product": "ClBC[C@H]1C=NO[C@H](Br)C1", "barrier": 2.47, "reaction_energy": -1.54, "error": 0.03}, {"product": "BC/C=C(\\Cl)N=O.C=CBr", "barrier": 2.96, "reaction_energy": 2.22, "error": 0.03, "type": "retro-[4+2] cycloaddition"}, {"product": "BC[C@]12C[C@@H](Br)ON1[C@@H]2Cl", "barrier": 3.16, "reaction_energy": 0.94, "error": 0.09}, {"product": "BCC(/C=C\\Br)/C(Cl)=N\\O", "barrier": 3.84, "reaction_energy": 0.72, "error": 0.03}]}

{"reactant": "CCC/C(C)=C(/CC)C(=O)O", "reactions_ev": [{"product": "CC/C=C(/C)C(=C=O)CC.O", "barrier": 2.75, "reaction_energy": 1.56, "error": 0.02, "type": "loss of water"}, {"product": "CCC1=C(O)O[C@@H](CC)[C@H]1C", "barrier": 3.09, "reaction_energy": 0.68, "error": 0.02}, {"product": "CCC(=C(O)O)[C@@]1(C)C[C@H]1C", "barrier": 3.19, "reaction_energy": 1.35, "error": 0.02}, {"product": "C/C=C(\\CC)C(=O)O.C=CC", "barrier": 3.28, "reaction_energy": 0.99, "error": 0.09, "type": "loss of propene"}, {"product": "C=C(C)/C(CC)=C(/O)OCC", "barrier": 3.45, "reaction_energy": 1.54, "error": 0.09, "type": "[1,5] shift of a group"}]}

{"reactant": "CCN(CC)C(=O)CCN", "reactions_ev": [{"product": "CCN(CC)C1(O)CCN1", "barrier": 2.76, "reaction_energy": 1.38, "error": 0.03}, {"product": "C=C.CC/N=C(/O)CCN", "barrier": 2.84, "reaction_energy": 1.57, "error": 0.03, "type": "loss of ethylene"}, {"product": "C=C.CCN(CC)C(N)=O", "barrier": 3.35, "reaction_energy": 0.65, "error": 0.03, "type": "loss of ethylene"}, {"product": "C=N.CCN(CC)C(C)=O", "barrier": 3.66, "reaction_energy": 1.01, "error": 0.09}]}